[1,4] hydrogen shift: 10 computed examples (gas phase, electronic energies; closed-shell steps only; ±0.5 kcal/mol)

reaction energy in kcal/mol
- CSc1cnco1 → [CH2-]/[S+]=C1/CN=CO1: 52.0
- CC(C=[N+]=[N-])CCl → C/C(=C/N=N)CCl: 1.4
- CC(CS)N=[N+]=[N-] → C/C(CS)=N/N=N: 9.1
- CC(C=[N+]=[N-])CCl → C/C(=C\N=N)CCl: 1.6
- COC(=O)CC(C)C=[N+]=[N-] → COC(=O)C/C(C)=C/N=N: 1.9
- CC(C#CS)CF → CC(=C=[C-][SH2+])CF: 61.3
- C=C=COCBCPC → C=C/C=[O+]\C=[BH-]/CPC: 8.4
- CC(S)=C=C=NCF → C/C(S)=C\[C]/N=C\F: 11.5
- O=C1CC2(C(=S)NO)CCN12 → O=C1CC2(/C([S-])=N/O)CC[NH+]12: 19.0
- O=C(O)Cc1cnco1 → O=C([O-])CC1C=[N+]=CO1: 64.6